Calculated reactions, lowest barriers found (electronic energies, gas phase; products apart; ±3 kJ/mol)

**C=CCCCCC(N)=O**
→ C=CCCCCC(=N)O: ΔE 47 kJ/mol; Ea = 190 kJ/mol
→ C=CCCCC.N=C=O: ΔE 68 kJ/mol; Ea = 360 kJ/mol
→ NC(=O)CC1CCCC1: ΔE -67 kJ/mol; Ea = 436 kJ/mol